Isomers, calculated energies in kJ/mol (gas phase, no zero-point energy; best shapes found)

C1=NC2=CCC2=C1  0
C=CC1=C=CC=N1  136 ± 9
C=CC1=NC=C=C1  143 ± 9
C=CC1=C=C[C]N1  206 ± 9

---

CBC(C)C(=N)NC  0
CBC(C)/C(N)=N\C  6 ± 2
C=[N+]=C(N)C(C)[BH2-]C  118 ± 2